Easiest reactions found, calculated (electronic energies, gas phase; relative to separate molecules; products apart, ions in contact; machine-learned potential)

From C#[N+][O-].O=[N+]([O-])CCl

| product | barrier (kcal/mol) | reaction energy (kcal/mol) | kind |
|---|---|---|---|
| [O-][N+]1(CCl)OC=NO1 | 22.0 ± 0.6 | 2.1 ± 0.6 | [3+2] cycloaddition |
| O=[N+]=CON([O-])CCl | 27.9 ± 2.1 | 20.1 ± 2.1 | addition |

From C=C(S)[C@](C)(Cl)[C@@H](N)CBr

| product | barrier (kcal/mol) | reaction energy (kcal/mol) | kind |
|---|---|---|---|
| C=C(S)[C@@]1(C)[NH2+][C@H]1CBr.[Cl-] | 42.0 ± 0.7 | 29.9 ± 0.7 | loss of chloride |
| C=C(S)/C(C)=C(/N)CBr.Cl | 50.5 ± 0.7 | 8.7 ± 0.7 | loss of hydrogen chloride |
| C=C(S)C(C)(Cl)C(C)=[NH2+].[Br-] | 51.8 ± 0.7 | 4.2 ± 0.8 | loss of bromide |
| C/C(S)=C(/C)Cl.N/C=C\Br | 53.5 ± 0.7 | 16.8 ± 0.7 |  |
| CC(=S)[C@](C)(Cl)[C@@H](N)CBr | 57.1 ± 0.8 | -5.1 ± 0.7 | [1,3] hydrogen shift |
| C=C(S)C(C)Cl.N=CCBr | 99.7 ± 0.7 | 19.3 ± 0.7 |  |

From C=C/C=C/OC.CCl

| product | barrier (kcal/mol) | reaction energy (kcal/mol) | kind |
|---|---|---|---|
| C/C=C\C(CCl)OC | 52.0 ± 0.6 | -18.1 ± 0.6 | addition |
| COC/C=C\CCCl | 62.0 ± 0.6 | -15.3 ± 0.6 | addition |
| C=C[C@H](C)[C@@H](Cl)OC | 66.1 ± 0.6 | -22.6 ± 0.6 |  |
| COC(C)/C=C\CCl | 72.2 ± 0.6 | -18.4 ± 0.6 |  |

From C=CC=C.ClCOc1ccccc1

| product | barrier (kcal/mol) | reaction energy (kcal/mol) | kind |
|---|---|---|---|
| C=C[C@H]1C[C@@H]2C=C[C@@]1(OCCl)C=C2 | 37.0 ± 0.9 | 6.8 ± 0.9 | [4+2] cycloaddition |
| ClCOC1=C[C@H]2CC=CC[C@H]2C=C1 | 37.5 ± 0.9 | -9.4 ± 0.9 | [4+2] cycloaddition |
| C=C[C@H]1C[C@H]2C=C[C@@H]1C=C2OCCl | 37.9 ± 0.9 | 5.7 ± 0.9 | [4+2] cycloaddition |